Computed activation energies (gas phase, no zero-point energy; relative to separate molecules; closed-shell steps only; machine-learned potential)

{
  "reactant": "C=C(O)N1CCOCC1C",
  "reactions_ev": [
    {
      "product": "C=C([O-])[NH+]1CCOCC1C",
      "barrier": 1.77,
      "error": 0.03,
      "type": "[1,3] hydrogen shift"
    },
    {
      "product": "CC(=O)N1CCOCC1C",
      "barrier": 1.89,
      "error": 0.03,
      "type": "[1,3] hydrogen shift"
    },
    {
      "product": "C=CCOCC/N=C(/C)O",
      "barrier": 2.21,
      "error": 0.03
    },
    {
      "product": "C=CN(C(=C)O)C(C)CO",
      "barrier": 3.69,
      "error": 0.03
    },
    {
      "product": "C=C(C)N(CCO)C(=C)O",
      "barrier": 3.89,
      "error": 0.03
    }
  ]
}

{
  "reactant": "C#CO/C(=C/C)CC",
  "reactions_ev": [
    {
      "product": "C=C=O.CC#CCC",
      "barrier": 1.79,
      "error": 0.01,
      "type": "loss of ketene"
    },
    {
      "product": "C=C=O.CC=C=CC",
      "barrier": 1.93,
      "error": 0.01,
      "type": "loss of ketene"
    }
  ]
}

{
  "reactant": "CC1(C)OC1N.c1cc[nH]c1",
  "reactions_ev": [
    {
      "product": "CC1(C)O[C@H]2NC=C[C@H]2[C@@H]1N",
      "barrier": 1.63,
      "error": 0.03
    },
    {
      "product": "CC1(C)O[C@]1(N)[C@@H]1C=CCN1",
      "barrier": 2.86,
      "error": 0.03,
      "type": "addition"
    },
    {
      "product": "CC1(C)O[C@]1(N)[C@H]1C=CCN1",
      "barrier": 2.94,
      "error": 0.03,
      "type": "addition"
    }
  ]
}

{
  "reactant": "NC1=C(Br)CCC=N1",
  "reactions_ev": [
    {
      "product": "NC1=NC=CCC1Br",
      "barrier": 1.74,
      "error": 0.02,
      "type": "[1,5] hydrogen shift"
    },
    {
      "product": "NC1=NCCC=C1Br",
      "barrier": 1.95,
      "error": 0.02,
      "type": "[1,5] hydrogen shift"
    },
    {
      "product": "C=C/N=C(/N)C(=C)Br",
      "barrier": 2.02,
      "error": 0.02,
      "type": "ring opening"
    },
    {
      "product": "[NH-]C1=C(Br)CCC=[NH+]1",
      "barrier": 2.34,
      "error": 0.02,
      "type": "[1,3] hydrogen shift"
    },
    {
      "product": "N=C1N=CCCC1Br",
      "barrier": 2.87,
      "error": 0.03,
      "type": "[1,3] hydrogen shift"
    },
    {
      "product": "NC1=N[C@H]2C[C@H]2[C@@H]1Br",
      "barrier": 2.96,
      "error": 0.03
    },
    {
      "product": "NC1=N[C@H]2C[C@H]2[C@H]1Br",
      "barrier": 3.01,
      "error": 0.03
    },
    {
      "product": "N[C@H]1N2C=CC[C@]12Br",
      "barrier": 3.18,
      "error": 0.03
    }
  ]
}

{
  "reactant": "COCOC(C)OC",
  "reactions_ev": [
    {
      "product": "C=COC.COCO",
      "barrier": 2.89,
      "error": 0.01
    },
    {
      "product": "CC=O.COCOC",
      "barrier": 2.93,
      "error": 0.01,
      "type": "loss of acetaldehyde"
    },
    {
      "product": "C=COCOC.CO",
      "barrier": 3.01,
      "error": 0.01,
      "type": "loss of methanol"
    },
    {
      "product": "CCOC.COC=O",
      "barrier": 3.37,
      "error": 0.01
    },
    {
      "product": "C.COC(C)OC=O",
      "barrier": 4.31,
      "error": 0.01,
      "type": "loss of methane"
    },
    {
      "product": "C.COCOC(C)=O",
      "barrier": 4.64,
      "error": 0.09,
      "type": "loss of methane"
    }
  ]
}

{
  "reactant": "CN/C=C(/C)N.FCC(F)=C=S",
  "reactions_ev": [
    {
      "product": "CN[C@H](C(C)=N)[C@](F)(C=S)CF",
      "barrier": 0.82,
      "error": 0.09,
      "type": "addition"
    },
    {
      "product": "CN/C=C(/C)[NH-].FCC(F)C#[S+]",
      "barrier": 1.53,
      "error": 0.09,
      "type": "hydrogen transfer between molecules"
    }
  ]
}